Calculated reactions, lowest barriers found (electronic energies, gas phase; reactants and products apart; from a machine-learned potential, ±0.04 eV)

reactant: C/C(=C/N)CP.C[C@H]1N[C@@]1(Cl)Br
product: CC1N=C1Br.C[C@@H](CP)[C@H](N)Cl
reaction energy: 0.18 eV
barrier: 1.63 eV